Dissociation, calculated barrier (gas phase, no zero-point energy; closed-shell steps only; machine-learned potential)

(barrier; kcal/mol)
C=C(/N=C/C)ON → C=C=[N+]=CC.N[O-]: 65.8 ± 2.1
SSN1COCN1 → C1N=[NH+]CO1.[S-]S: 38.7 ± 2.1
CC(CN)OOS → CC([O-])CN.O=[SH+]: 9.8 ± 2.1
NSN(O)C1=C(N)C1 → N[S-].[NH2+]=C1C/C1=N/O: 28.5 ± 2.1
CC/C(N)=C(/O)C(C)Br → C/C=C(\O)C(=[NH2+])CC.[Br-]: 11.6 ± 0.7
NN=C=NOCC=O → N#CN=[NH2+].O=CC[O-]: 20.4 ± 2.1
C=C(C)NC(F)(Br)NC → C=C(C)N/C(F)=[NH+]/C.[Br-]: 8.3 ± 0.7